Easiest reactions found, calculated (electronic energies, gas phase; reactants and products apart; from a machine-learned potential)

C=C(S)[SiH2]C.CB(S)C(C)C

| product | barrier (kJ/mol) | reaction energy (kJ/mol) |
|---|---|---|
| C[SiH2][C-](C)[SH+]SB(C)C(C)C | 166 ± 9 | 75 ± 3 |
| C=C(S)[SiH](C)SB(C)C(C)C.[H][H] | 228 ± 3 | -43 ± 3 |
| C[SiH2]C(S)CSB(C)C(C)C | 256 ± 3 | -80 ± 3 |

---

CC(C)C(P)Br.O=CC1(F)CC1

| product | barrier (kJ/mol) | reaction energy (kJ/mol) |
|---|---|---|
| CC(C)C(Br)POCC1(F)CC1 | 221 ± 4 | -94 ± 4 |
| C[C@@H](C[C@@H](O)C1(F)CC1)[C@H](P)Br | 314 ± 4 | -53 ± 4 |
| CC(C)C(Br)PC=O.FC1CC1 | 329 ± 4 | 15 ± 4 |
| C=O.CC(C)C(Br)PC1(F)CC1 | 357 ± 4 | 28 ± 4 |